Computed barriers and reaction energies (electronic energies, gas phase; reactants and products apart; closed-shell steps only; from a machine-learned potential, ±0.5 kcal/mol)

reactant: C#C/[CH:1]=[CH:2]\C.CC(C=[CH2:4])=[CH2:3]
product: C#C[C@@H:1]1[C@H:2](C)[CH2:3]C(C)=C[CH2:4]1
bonds: formed C1–C4, C2–C3
barrier: 24 kcal/mol
reaction energy: -41 kcal/mol

reactant: C/C=C\[C:1]#[CH:2].CC(C=[CH2:4])=[CH2:3]
product: C/C=C\[C:1]1=[CH:2][CH2:4]C=C(C)[CH2:3]1
bonds: formed C1–C3, C2–C4
barrier: 28 kcal/mol
reaction energy: -57 kcal/mol


reactant: Clc1ccc(/[CH:1]=C/C=C\[O:2][CH3:3])cc1
product: Clc1ccc([CH:1](/C=C\C=[O:2])[CH3:3])cc1
bonds: broken O2–C3; formed C1–C3
barrier: 55 kcal/mol
reaction energy: -12 kcal/mol


reactant: C/C(=C\[CH2:1][C:2](C)=O)S(C)(=O)=[O:3]
product: CC(C=[CH2:1])=S(C)(=O)[O:3][C:2](C)=O
bonds: broken C1–C2; formed C2–O3
barrier: 71 kcal/mol
reaction energy: 38 kcal/mol

reactant: C/C(=C\[CH2:1][C:2](=O)[CH3:3])S(C)(=O)=O
product: C/C(=C\[CH3:1])S(C)(=O)=O.O=[C:2]=[CH2:3]
bonds: broken C1–C2, C3–H4; formed C1–H4
barrier: 89 kcal/mol
reaction energy: 27 kcal/mol


reactant: C[BH2:3].C[C:2](F)=[CH2:1]
product: C[CH:2](F)[CH2:1][BH:3]C
bonds: broken B3–H4; formed C1–B3, C2–H4
barrier: -4 kcal/mol
reaction energy: -34 kcal/mol

reactant: C[BH2:3].C[C:2](F)=[CH2:1]
product: C[C:2](F)([CH3:1])[BH:3]C
bonds: broken B3–H4; formed C1–H4, C2–B3
barrier: 2 kcal/mol
reaction energy: -32 kcal/mol

reactant: C[C:2](F)=[CH2:1].[CH3:3][BH2:4]
product: C[C:2](F)([CH2:1][BH2:4])[CH3:3]
bonds: broken C3–B4; formed C1–B4, C2–C3
barrier: 17 kcal/mol
reaction energy: -26 kcal/mol

reactant: CC(F)=[CH2:1].C[BH2:2]
product: C/C(F)=[CH:1]/[BH:2]C.[H:3][H:4]
bonds: broken C1–H3, B2–H4; formed C1–B2, H3–H4
barrier: 19 kcal/mol
reaction energy: -2 kcal/mol

reactant: C[C:2](F)=[CH2:1].[CH3:3][BH2:4]
product: C[C:2](F)([CH2:1][CH3:3])[BH2:4]
bonds: broken C3–B4; formed C1–C3, C2–B4
barrier: 24 kcal/mol
reaction energy: -18 kcal/mol

reactant: C=C(F)[CH3:1].[CH3:2][BH2:3]
product: C=C(F)[CH2:1][BH2:3].[CH4:2]
bonds: broken C1–H4, C2–B3; formed C1–B3, H4–C2
barrier: 32 kcal/mol
reaction energy: -1 kcal/mol


reactant: C/C=C/[CH:2]=[CH2:1].C[BH2:3]
product: C/C=C/[CH2:2][CH2:1][BH:3]C
bonds: broken B3–H4; formed C1–B3, C2–H4
barrier: -3 kcal/mol
reaction energy: -29 kcal/mol

reactant: C=C/[CH:1]=[CH:2]/C.C[BH2:3]
product: C=C[CH2:1][CH:2](C)[BH:3]C
bonds: broken B3–H4; formed C1–H4, C2–B3
barrier: -1 kcal/mol
reaction energy: -27 kcal/mol

reactant: C/C=C/[CH:2]=[CH2:1].C[BH2:3]
product: C/C=C/[CH:2]([CH3:1])[BH:3]C
bonds: broken B3–H4; formed C1–H4, C2–B3
barrier: -1 kcal/mol
reaction energy: -31 kcal/mol

reactant: C=C/[CH:1]=[CH:2]/C.[CH3:3][BH2:4]
product: C=C[C@H:1]([C@@H:2](C)[BH2:4])[CH3:3]
bonds: broken C3–B4; formed C1–C3, C2–B4
barrier: 21 kcal/mol
reaction energy: -15 kcal/mol

reactant: C/C=C/[CH:2]=[CH2:1].[CH3:3][BH2:4]
product: C/C=C/[CH:2]([CH2:1][CH3:3])[BH2:4]
bonds: broken C3–B4; formed C1–C3, C2–B4
barrier: 21 kcal/mol
reaction energy: -16 kcal/mol


reactant: COC(C(C)=[CH2:1])=[O:2].N#[CH:3]
product: CO/C(=C(\C)[CH2:1][C:3]#N)[OH:2]
bonds: broken C3–H4; formed C1–C3, O2–H4
barrier: 42 kcal/mol
reaction energy: -1 kcal/mol

reactant: COC(C(C)=[CH2:1])=[O:2].[CH:3]#[N:4]
product: COC1=C(C)[CH2:1][CH:3]=[N:4][O:2]1
bonds: formed C1–C3, O2–N4
barrier: 47 kcal/mol
reaction energy: 35 kcal/mol

reactant: CC(=[CH2:1])[C:2](=O)[O:3]C.[CH:4]#[N:5]
product: CC([CH2:1]/[N:5]=[CH:4]\[O:3]C)=[C:2]=O
bonds: broken C2–O3; formed C1–N5, O3–C4
barrier: 57 kcal/mol
reaction energy: 15 kcal/mol

reactant: C[C:2](C(=O)O[CH3:3])=[CH2:1].[CH:4]#[N:5]
product: C[CH:2]1C(=O)O[CH2:3][CH:4]=[N:5][CH2:1]1
bonds: broken C3–H6; formed C1–N5, C2–H6, C3–C4
barrier: 83 kcal/mol
reaction energy: -12 kcal/mol